Computed reactions, easiest found (electronic energies, gas phase; reactants and products apart; closed-shell steps only; machine-learned potential)

CNC(O)/C=C(\F)C(C)=N

| product | barrier (kJ/mol) | reaction energy (kJ/mol) | kind |
|---|---|---|---|
| C/N=C\C=C(/F)C(C)=N.O | 216 ± 3 | 38 ± 3 | loss of water |
| C[NH2+]C(O)/[C-]=C(\F)C(C)=N | 260 ± 3 | 187 ± 3 | [1,3] hydrogen shift |
| C=C(F)C(C)=N.CNC=O | 267 ± 3 | -11 ± 3 |  |
| C/N=C\O.C=C(F)C(C)=N | 307 ± 3 | 52 ± 3 |  |
| C/N=C/O.C=C(F)C(C)=N | 327 ± 3 | 38 ± 3 |  |

CCO/C(F)=C(\C)OC

| product | barrier (kJ/mol) | reaction energy (kJ/mol) | kind |
|---|---|---|---|
| C=C.COC(C)C(=O)F | 151 ± 3 | -31 ± 3 | loss of ethylene |
| CCC(C)(OC)C(=O)F | 279 ± 3 | -146 ± 3 | [1,3] shift of a group |

NC[C@@H]1C[C@@H]1/C=C/[N+](=O)[O-]

| product | barrier (kJ/mol) | reaction energy (kJ/mol) | kind |
|---|---|---|---|
| NC[C@@H]1C[C@@H]1/C=C/ON=O | 264 ± 3 | 17 ± 3 | [1,2] shift of a group |
| NC[C@@H]1C[C@@H]1C=C=[N+]([O-])O | 267 ± 3 | 169 ± 3 | [1,3] hydrogen shift |
| NC[C@H]1[C@H]2[C@H](/C=[N+](/[O-])O)[C@@H]12 | 282 ± 3 | 159 ± 3 |  |

N=C1CONC1O

| product | barrier (kJ/mol) | reaction energy (kJ/mol) | kind |
|---|---|---|---|
| N[C@@]12CON[C@@H]1O2 | 169 ± 2 | 47 ± 2 |  |
| C=C([NH-])C(O)[NH+]=O | 169 ± 9 | 163 ± 9 | ring opening |
| C=O.N=CO.[C-]#[NH+] | 218 ± 2 | 24 ± 2 |  |
| N=C1C=NOC1.O | 231 ± 2 | -7 ± 2 | loss of water |
| N=C(O)C1(N)CO1 | 334 ± 2 | -127 ± 2 |  |

C[C@@H](Br)[C@H]([C@H]1CO1)C(C)(C)C

| product | barrier (kJ/mol) | reaction energy (kJ/mol) | kind |
|---|---|---|---|
| CC(Br)/C(=C\CO)C(C)(C)C | 259 ± 3 | -43 ± 3 |  |
| CC(=O)[C@@H]([C@@H](C)Br)C(C)(C)C | 271 ± 9 | -108 ± 3 |  |

CC(N)C(=N)C=C=CCC=O

| product | barrier (kJ/mol) | reaction energy (kJ/mol) | kind |
|---|---|---|---|
| CC=N.N=CC=C=CCC=O | 444 ± 3 | 97 ± 3 |  |

CC(C)/C=C\[C@@H]1C[C@@H]1CO

| product | barrier (kJ/mol) | reaction energy (kJ/mol) | kind |
|---|---|---|---|
| CC(C)C/C=C\C/C=C\O | 196 ± 2 | -39 ± 2 |  |
| CC(C)C[C@H]1OC[C@H]2C[C@H]21 | 254 ± 2 | -58 ± 2 |  |
| CC(C)C=C=CC(C)CO | 264 ± 9 | 6 ± 2 |  |
| CC(C)=C/C=C/C(C)CO | 279 ± 2 | -62 ± 2 |  |
| C=C1CC1/C=C\C(C)C.O | 335 ± 2 | 93 ± 2 | loss of water |
| CC(C)[C@@H]1C[C@@H]2C[C@@H]2CO1 | 364 ± 2 | -58 ± 2 |  |
| C=O.CC(C)/C=C\C1CC1 | 371 ± 2 | 77 ± 2 | loss of formaldehyde |

C=NBC.NN1C(=O)P1F

| product | barrier (kJ/mol) | reaction energy (kJ/mol) | kind |
|---|---|---|---|
| CBN1CO/C(=N\N)P1F | 21 ± 3 | -218 ± 3 |  |
| C=NB(C)OC1N(N)P1F | 72 ± 3 | -163 ± 3 | addition |
| CBN1CP(F)N(N)C1=O | 103 ± 3 | -324 ± 3 |  |